Isomers by computed energy, kcal/mol (electronic energies, gas phase; best shapes found)

| isomer | energy |
|---|---|
| C=C(Br)N/C=C(/C)C#N | 0.0 |
| C=C(C=N)/C=N/C(=C)Br | 16.4 ± 0.6 |
| C=C(Br)/N=C/C(C)=C=N | 19.0 ± 0.6 |
| C=C(Br)/N=C/C1(C)C=N1 | 39.0 ± 0.6 |

| isomer | energy |
|---|---|
| S=CC1CCOC1=S | 0.0 |
| O=C(SC=S)C1CC1 | 4.3 ± 0.6 |
| S=CSC1=CCCO1 | 9.8 ± 0.6 |

| isomer | energy |
|---|---|
| C#CC#CC=C=CC | 0.0 |
| C#CC=C=CC#CC | 2.6 ± 0.3 |
| C#C/C=C1C=C\1C=C | 7.8 ± 0.4 |
| CC=C1C=C=C=C=C1 | 39.3 ± 2.2 |

| isomer | energy |
|---|---|
| C/C=C/C=C/CC | 0.0 |
| C=C/C=C\CCC | 3.4 ± 0.3 |
| CC/C=C/C1CC1 | 11.2 ± 0.3 |